Calculated reactions, lowest barriers found (gas phase, no zero-point energy; products apart; from a machine-learned potential)

**C=NC(OCC)C(=C)C=S**
* C#N.CCO/C=C(\C)C=S, activation energy 168 ± 3 kJ/mol; energy change -26 ± 3 kJ/mol
* C=C(C=S)/C=N/C.CC=O, activation energy 168 ± 3 kJ/mol; energy change +6 ± 3 kJ/mol
* C=N/C=C(\C)C=S.CC=O, activation energy 188 ± 3 kJ/mol; energy change -9 ± 3 kJ/mol
* CCOC1C2=CSN1CC2, activation energy 232 ± 3 kJ/mol; energy change +126 ± 3 kJ/mol
* C=C1CSCN=C1OCC, activation energy 244 ± 3 kJ/mol; energy change -135 ± 3 kJ/mol

* * *

**CC1=C=C(N=S)OCN1**
* C=O.CC(=N)C#CN=S, activation energy 123 ± 9 kJ/mol; energy change +49 ± 9 kJ/mol
* CC1=C=C(N=[SH+])OC[N-]1, activation energy 183 ± 9 kJ/mol; energy change +12 ± 9 kJ/mol
* CC1=C2C(N=S)OCN12, activation energy 340 ± 11 kJ/mol; energy change +136 ± 9 kJ/mol